Loss of hydrogen: 6 computed examples (electronic energies, gas phase; closed-shell steps only; from a machine-learned potential, ±0.02 eV)

(barrier; eV)
[BH3-]C(C=[OH+])C(C)C → B/C(=C/O)C(C)C.[H][H]: 1.18
ON/C=C\S → O/N=C/C=S.[H][H]: 2.25
OCC(CO)C(F)(F)F → O=CC(CO)C(F)(F)F.[H][H]: 3.21
OCC(CO)CCl → O=CC(CO)CCl.[H][H]: 4.04
OCC(Cl)CO → O=CC(Cl)CO.[H][H]: 4.08
O=CC(CO)CO → O=CC(C=O)CO.[H][H]: 4.12